Calculated barriers (electronic energies, gas phase; closed-shell steps only; from a machine-learned potential, ±0.6 kcal/mol)

Start: CC[C@@]1(Cl)C[C@@H]2O[C@@]21O

| product | barrier (kcal/mol) |
|---|---|
| CC[C@@]1(Cl)C[C@@]1(O)C=O | 34.3 |
| CC[C@@]1(Cl)C[C@H]1C(=O)O | 43.6 |
| CCC1(Cl)C=CC1(O)O | 62.7 |
| CCC1(Cl)CCOC1=O | 68.0 |
| CC[C@@H](Cl)C[C@@H]1OC1=O | 74.0 |

Start: Nc1ccc(-c2ccc(O)cc2)cc1

| product | barrier (kcal/mol) |
|---|---|
| Nc1ccc(C2=CCC(=O)C=C2)cc1 | 72.7 |
| N=C1C=CC(c2ccc(O)cc2)=CC1 | 81.6 |

Start: CP(C)c1ccc(Br)cc1

| product | barrier (kcal/mol) |
|---|---|
| CP1C[C@]12C=C[C@H](Br)C=C2 | 87.5 |

Start: C=N[C@@](O)(Cl)[C@@H]1CC1=O

| product | barrier (kcal/mol) |
|---|---|
| C=NC(=O)C1CC1=O.Cl | 27.2 |
| C=NC(=O)Cl.OC1=CC1 | 46.6 |
| C=NC(=O)Cl.CC=C=O | 46.9 |
| O/C(Cl)=N\COC1=CC1 | 54.5 |
| C=N[C@]1(Cl)O[C@@]2(O)C[C@H]21 | 58.1 |
| C/N=C(\O)Cl.O=C1C=C1 | 58.2 |